Calculated relative energies of isomers, kcal/mol (gas phase, no zero-point energy; best shapes found; machine-learned potential, ±0.7 kcal/mol)

C=NCC(C)/C(C)=N/CC  0.0
C/C=C(\C)N(CC)N1CC1  38.0
C/C=C(\C)[NH+](CC)N1[CH-]C1  100.5

C#COC1=CC[C@H]2S[C@@H]12  0.0
C#CO[C@@]12C=CC[C@@H]1S2  1.8
C#COC1=C[C@H]2C[C@@H]1S2  25.8